Lowest calculated barriers found (electronic energies, gas phase; reactants and products apart; closed-shell steps only; from a machine-learned potential)

Reactions of CC1CCC(=S)C1=N
→ CC1CC=C(S)C1=N: activation energy 55.3 ± 0.6 kcal/mol   reaction energy -2.5 ± 0.6 kcal/mol
→ C=CCCC(S)=C=N: activation energy 67.4 ± 0.6 kcal/mol   reaction energy 34.6 ± 0.6 kcal/mol
→ C=CC(C)C(=N)C=S: activation energy 72.1 ± 0.6 kcal/mol   reaction energy 24.2 ± 0.6 kcal/mol
→ CC1=C(N)C(=S)CC1: activation energy 76.7 ± 0.6 kcal/mol   reaction energy -9.3 ± 0.6 kcal/mol  ([1,3] hydrogen shift)
Reactions of C=COC.FC1=CCC1
→ COCCC1(F)C=CC1: activation energy 37.7 ± 0.7 kcal/mol   reaction energy -21.6 ± 0.6 kcal/mol  (addition)
→ CO[C@H](C)[C@@]1(F)C=CC1: activation energy 41.3 ± 0.6 kcal/mol   reaction energy -22.8 ± 0.6 kcal/mol  (addition)
→ CO[C@H](C)[C@H]1CC=C1F: activation energy 41.4 ± 0.6 kcal/mol   reaction energy -22.6 ± 0.6 kcal/mol  (addition)
Reactions of ClCc1cccnc1
→ C=C1C=CC(Cl)N=C1: activation energy 69.1 ± 0.6 kcal/mol   reaction energy 25.6 ± 0.6 kcal/mol  ([1,5] shift of a group)
→ Cl/C=C1/C=CCN=C1: activation energy 91.1 ± 0.6 kcal/mol   reaction energy 26.5 ± 0.6 kcal/mol  ([1,5] hydrogen shift)
→ Cl/C=C1\C=CCN=C1: activation energy 91.4 ± 0.6 kcal/mol   reaction energy 25.2 ± 0.6 kcal/mol  ([1,5] hydrogen shift)
→ ClCC1C=C=CN=C1: activation energy 114.8 ± 0.6 kcal/mol   reaction energy 77.0 ± 0.6 kcal/mol
Reactions of CBC.O=CC1=CCC1
→ CB(C)C1(C=O)CCC1: activation energy 4.7 ± 0.6 kcal/mol   reaction energy -35.5 ± 0.6 kcal/mol  (addition)
→ CBCC1CC/C1=C/O: activation energy 39.6 ± 0.6 kcal/mol   reaction energy -13.0 ± 0.6 kcal/mol  (addition)
Reactions of C1=C(C2CC2)CC1.c1cc[nH]c1
→ C1=C[C@@H]2N[C@H]1[C@]1(C3CC3)CC[C@H]21: activation energy 28.7 ± 0.8 kcal/mol   reaction energy -5.0 ± 0.8 kcal/mol  ([4+2] cycloaddition)
→ C1=CC(C2(C3CC3)CCC2)C=N1: activation energy 46.0 ± 0.8 kcal/mol   reaction energy -8.7 ± 0.8 kcal/mol  (addition)
Reactions of C=CC(C)(/N=C/OC)SC
→ C/C=C(C)\N=C\OC.C=S: activation energy 39.3 ± 0.7 kcal/mol   reaction energy 23.1 ± 0.7 kcal/mol
→ C/C=C(C)/N=C/OC.C=S: activation energy 42.0 ± 0.7 kcal/mol   reaction energy 23.5 ± 0.7 kcal/mol
→ C=C/C(C)=N/COC.C=S: activation energy 50.7 ± 0.7 kcal/mol   reaction energy 35.9 ± 0.7 kcal/mol
→ C/C=C(\C)SC.COC#N: activation energy 58.0 ± 0.7 kcal/mol   reaction energy 19.5 ± 0.7 kcal/mol
→ CO[C@H]1C=C[C@](C)(SC)N1: activation energy 78.8 ± 0.8 kcal/mol   reaction energy -4.9 ± 0.7 kcal/mol
Reactions of CBC.FC(F)(F)C1=CCC1
→ CB(C)[C@H]1CC[C@@H]1C(F)(F)F: activation energy 4.4 ± 0.8 kcal/mol   reaction energy -40.2 ± 0.8 kcal/mol  (addition)
→ CB(C)C1(C(F)(F)F)CCC1: activation energy 4.5 ± 0.8 kcal/mol   reaction energy -39.5 ± 0.8 kcal/mol  (addition)
Reactions of Br.COCC1=CCC1
→ COCC1(Br)CCC1: activation energy 25.7 ± 0.6 kcal/mol   reaction energy -25.7 ± 0.6 kcal/mol  (addition)
→ COC[C@H]1CC[C@@H]1Br: activation energy 31.4 ± 0.6 kcal/mol   reaction energy -27.1 ± 0.6 kcal/mol  (addition)
→ BrCC1=CCC1.CO: activation energy 33.5 ± 0.6 kcal/mol   reaction energy -5.7 ± 0.6 kcal/mol
Reactions of COC(=O)c1cccnc1-c1cccs1
→ C=O.O=C=C1C=CC=NC1c1cccs1: activation energy 83.1 ± 1.1 kcal/mol   reaction energy 65.5 ± 1.1 kcal/mol  (loss of formaldehyde)
Reactions of CN(C)c1ncccc1CCl
→ C.C/N=C1\N=CC=C\C1=C/Cl: activation energy 78.8 ± 2.1 kcal/mol   reaction energy 32.5 ± 0.8 kcal/mol  (loss of methane)
Reactions of FC(F)(F)c1cccnc1-c1ccc(Cl)cc1
→ FC(F)=c1cccn/c1=C1\C=CC(Cl)=CC1F: activation energy 86.5 ± 1.2 kcal/mol   reaction energy 67.3 ± 1.2 kcal/mol  ([1,5] shift of a group)
Reactions of CN.Fc1ccc(C2=CCC2)cc1
→ CN[C@H]1CC[C@@H]1c1ccc(F)cc1: activation energy 44.8 ± 0.9 kcal/mol   reaction energy -19.8 ± 0.9 kcal/mol  (addition)